Calculated relative energies of isomers, kcal/mol (gas phase, electronic energies; best shapes found; ±0.5 kcal/mol)

C=C(CCl)C(C)=O  0
C=C(O)C(=C)CCl  11
CC1(O)C/C1=C\Cl  35